Calculated relative energies of isomers, eV (electronic energies, gas phase; best shapes found; from a machine-learned potential, ±0.03 eV)

isomer,energy
CC(=O)N(C)/C=C/C=O,0.00
CC(=O)N(C)C=C=CO,1.23
C#CC(O)O/C(C)=N/C,2.00
C=C(O)N(C)C=C=CO,2.26

isomer,energy
C#CC(C)(F)S,0.00
CC1=C(S)C1F,0.20
CC1(F)C=C1S,0.25
C/C(F)=C\[C]S,0.77

isomer,energy
C/N=C(\C=S)CNC,0.00
C=NC(C=S)CNC,0.12
CNCC1C(=S)N1C,0.47

isomer,energy
O=C(O)/C(Cl)=N\CO,0.00
O=C1OCN(O)C1Cl,1.32
O=C(CO)/C(Cl)=N/O,1.58
O=C1ON(CO)C1Cl,1.77
O=C=C(Cl)N(O)CO,2.76

isomer,energy
COC(C)(Br)C(=O)O,0.00
COC(O)(Br)C(C)=O,0.29
COC(=O)C(Br)OC,0.59
CO/C(O)=C(\Br)OC,1.78

isomer,energy
CC/C(=N\C=N\C)NC,0.00
CC/C(=N/C)N(C)C=N,0.17
CCC1(NC)N=CN1C,0.95

isomer,energy
OC1CC(Br)=CN=C1Cl,0.00
OC1(Br)C=NC(Cl)=CC1,0.00
ON1C=C(Br)CC=C1Cl,1.66
ClC12CCC(Br)=CN1O2,1.84
ClC1=CC[C@H](Br)[C@H]2ON12,2.01

isomer,energy
C[C@@H]1N[C@H]2[C@@H](S1)[C@]2(C)S,0.00
CC/N=C/C(S)C(C)=S,0.06
C=C/N=C/C(C)(S)CS,0.12
CC/N=C/C(C)(S)C=S,0.18
C=C/N=C/[C@@H](S)[C@H](C)S,0.19
C=C(S)C(S)/C=N/CC,0.22
C/C=N/[C@H]1[C@@H](S)[C@]1(C)S,0.44
C=CN[C@H]1[C@@H](S)[C@]1(C)S,0.66

isomer,energy
CC/C(C)=C\SCC(=O)SC,0.00
C/C=C(\C)C(SC)C(=O)SC,0.05
C/C=C(\C)[C@H]1SC[C@]1(O)SC,0.65

isomer,energy
O=C/C=C/C(=O)N=C=S,0.00
O=C=C/C=C(\O)N=C=S,0.55
O=C1CC1C(=O)N=C=S,0.87
O=C1C/C1=C(/O)N=C=S,1.75